Computed activation energies (gas phase, electronic energies; relative to separate molecules; closed-shell steps only; from a machine-learned potential)

CCc1c[cH:1]cc[cH:2]1.[CH2:3]=[PH:4] → CCC1=C[C@@H:1]2C=C[C@H:2]1[CH2:3][PH:4]2 ([4+2] cycloaddition): formed C1–P4, C2–C3; Ea = 18.6 ± 0.8 kcal/mol

CCc1c[cH:2]cc[cH:1]1.[CH2:3]=[PH:4] → CCC1=C[C@@H:2]2C=C[C@H:1]1[PH:4][CH2:3]2 ([4+2] cycloaddition): formed C1–P4, C2–C3; Ea = 19.3 ± 0.7 kcal/mol

C[CH2:2]c1cccc[cH:1]1.[CH2:3]=[PH:4] → C/[CH:2]=C1\C=CC=C[CH:1]1[PH:4][CH3:3] (addition): broken C2–H5; formed C1–P4, H5–C3; Ea = 26.9 ± 0.7 kcal/mol

C=[PH:3].CCc1ccc[cH:2][cH:1]1 → C=[P:3][CH:1]1C(CC)=CC=C[CH2:2]1 (addition): broken P3–H4; formed C1–P3, C2–H4; Ea = 49.6 ± 0.8 kcal/mol

C[CH2:1]c1ccccc1.[CH2:2]=[PH:3] → C[CH:1](c1ccccc1)[PH:3][CH3:2] (addition): broken C1–H4; formed C1–P3, H4–C2; Ea = 65.1 ± 0.7 kcal/mol

CP(C)CC(/N=C\[OH:2])=[O:1] → CP(C)C/C(=N/C=[O:2])[OH:1] ([1,5] hydrogen shift): broken O2–H3; formed O1–H3; Ea = 3.0 ± 0.6 kcal/mol

C[P:3]([CH2:1]C(/N=C\O)=[O:2])[CH3:4] → C[P:3]=[CH2:4].O/C=N\C(=[CH2:1])[OH:2] (fragmentation): broken C1–P3, C4–H5; formed O2–H5; Ea = 50.8 ± 0.7 kcal/mol

CP(C)[CH2:1]C(=[O:2])/[N:3]=C\[OH:4] → CP(C)/[CH:1]=C(/[OH:2])[NH:3]C=[O:4] (rearrangement): broken C1–H5, O4–H6; formed O2–H6, N3–H5; Ea = 61.9 ± 0.7 kcal/mol

CP(C)[CH2:1]C(/N=C\O)=[O:2] → CP(C)/[CH:1]=C(/N=C\O)[OH:2] ([1,3] hydrogen shift): broken C1–H3; formed O2–H3; Ea = 68.0 ± 0.6 kcal/mol

CP(C)[CH2:1]C(/N=C\O)=[O:2] → CP(C)/[CH:1]=C(\N=C/O)[OH:2] ([1,3] hydrogen shift): broken C1–H3; formed O2–H3; Ea = 75.1 ± 0.6 kcal/mol

C=[N:1]C(=O)C[SH:2] → C=[NH+:1]C(=O)C[S-:2] ([1,4] hydrogen shift): broken S2–H3; formed N1–H3; Ea = 25.1 ± 0.4 kcal/mol

C=N[C:1](C[SH:3])=[O:2] → C=N[C:1]1([OH:2])C[S:3]1 (rearrangement): broken S3–H4; formed C1–S3, O2–H4; Ea = 33.6 ± 0.4 kcal/mol

O=[C:2](N=[CH2:3])[CH2:1][SH:4] → O=[C:2]=N[CH3:3].[CH2:1]=[S:4] (fragmentation): broken C1–C2, S4–H5; formed C3–H5; Ea = 42.8 ± 0.5 kcal/mol

C=NC([CH2:1]S)=[O:2] → C=N/C(=[CH:1]\S)[OH:2] ([1,3] hydrogen shift): broken C1–H3; formed O2–H3; Ea = 63.7 ± 0.4 kcal/mol

CCc1cccc(S([CH3:1])=[O:2])c1 → CCc1cccc([S+]([CH2-:1])[OH:2])c1 ([1,3] hydrogen shift): broken C1–H3; formed O2–H3; Ea = 50.6 ± 0.8 kcal/mol

CCc1cc(S(C)=[O:2])cc[cH:1]1 → CCC1=C[C-]2C=C[CH:1]1[O:2][S+]2C (ring closure (ring of 6)): formed C1–O2; Ea = 86.8 ± 0.8 kcal/mol

C(N[SH:3])C1N[C:2]1=[NH:1] → C1N[S:3][C@:2]2([NH2:1])N[C@H]12 (rearrangement): broken S3–H4; formed N1–H4, C2–S3; Ea = 32.8 ± 0.5 kcal/mol

N=[C:1]1[NH:2][CH:3]1CNS → SNC[CH:3]=[NH:2].[NH+]#[C-:1] (retro-[2+1] cycloaddition): broken C1–N2, C1–C3; Ea = 50.2 ± 0.5 kcal/mol

N=[C:1]1[NH:2][CH:3]1CNS → N=[C:1]=[N:2][CH2:3]CNS (rearrangement): broken C1–C3, N2–H4; formed C3–H4; Ea = 51.0 ± 0.5 kcal/mol

N=C1[NH:1][CH:2]1[CH2:3]NS → N=C([NH2:1])/[CH:2]=[CH:3]/NS (rearrangement): broken N1–C2, C3–H4; formed N1–H4; Ea = 54.0 ± 0.5 kcal/mol

N=[C:1]1[NH:2][CH:3]1C[NH:4][SH:5] → N=[C:1]=[N:2][CH2:3]C[NH2+:4][S-:5] (rearrangement): broken C1–C3, N2–H6, S5–H7; formed C3–H7, N4–H6; Ea = 63.7 ± 0.6 kcal/mol

F/[CH:3]=N\C([CH2:1]Oc1ccccc1)=[O:2] → F[CH2:3]/N=C1\[CH:1](Oc2ccccc2)[O:2]1 (rearrangement): broken C1–H4; formed C1–O2, C3–H4; Ea = 59.0 ± 0.9 kcal/mol

O=C(COc1c[cH:4]cc[cH:3]1)/[N:1]=[CH:2]\F → O=C1COC2=C[C@@H:4]3C=C[C@H:3]2[C@H:2](F)[N:1]13 (rearrangement): formed N1–C4, C2–C3; Ea = 73.0 ± 0.9 kcal/mol

F/C=N\[C:1](COc1c[cH:3]cc[cH:4]1)=[O:2] → F/C=N\[C@:1]12COC3=C[C@H:3](C=C[C@H:4]31)[O:2]2 (rearrangement): formed C1–C4, O2–C3; Ea = 77.0 ± 0.9 kcal/mol

F/[CH:2]=N\C(CO[c:3]1cccc[cH:4]1)=[O:1] → F[C@@H:2]1N=C2CO[C@:3]3(C=CC=C[C@@H:4]13)[O:1]2 (rearrangement): formed O1–C3, C2–C4; Ea = 85.5 ± 1.0 kcal/mol